[1,5] hydrogen shift: 10 computed examples (gas phase, no zero-point energy; closed-shell steps only)

barrier, reaction energy in kcal/mol
O=C/C(CO)=N\C=C=S>>O=C=C(CO)/N=C\C=S  25.4 ± 0.6  +1.4 ± 0.7
NC1CC1=C(N=O)N=O>>NC1=C(/C(N=O)=N\O)C1  27.6 ± 0.7  -16.5 ± 0.6
O=C=NC1=CC(O)C=C1Br>>O=C=NC1=C(Br)CC(O)=C1  29.6 ± 0.7  -7.4 ± 0.7
CC(=N)C1=C(C)C1>>CC1=CC/1=C(/C)N  60.2 ± 0.5  +14.1 ± 0.5
C=C=C=CC>>C=CC#CC  62.7 ± 0.2  -10.6 ± 0.2
C/C(C=O)=C(\F)C#CN>>CC(C=O)C(F)=C=C=N  64.2 ± 0.7  +6.8 ± 0.6
CC=C=C=C(N)F>>C=CC#CC(N)F  65.2 ± 0.5  -7.4 ± 0.5
O=COC1=C(N=C=S)CC1>>O=COC1=CC/C1=N/C=S  87.2 ± 0.7  +18.2 ± 0.7
CC(Cl)/C(C#N)=C1/CN1>>CC(Cl)C(=C=N)C1=NC1  94.3 ± 0.6  +19.6 ± 0.6
Cc1ccc(C(O)S)cc1>>C=C1C=CC(C(O)S)C=C1  100.3 ± 0.7  +27.9 ± 0.7